Lowest calculated barriers found (gas phase, no zero-point energy; products apart; closed-shell steps only; from a machine-learned potential)

Reactions of B[C@](F)(OC)[C@@H](C)N
- CO[C@H](BF)[C@@H](C)N: barrier 5.0 ± 0.6 kcal/mol, ΔE -46.2 ± 0.6 kcal/mol

Reactions of CCCNC(S)=C=S
- CCCNC([S-])=C=[SH+]: barrier 23.6 ± 2.1 kcal/mol, ΔE 16.3 ± 0.6 kcal/mol
- CCC[NH2+]C([S-])=C=S: barrier 29.9 ± 0.6 kcal/mol, ΔE 15.3 ± 0.6 kcal/mol
- CCCNC(=S)C=S: barrier 31.0 ± 2.1 kcal/mol, ΔE -27.9 ± 0.6 kcal/mol
- CC/C=[NH+]\C(S)=C\[S-]: barrier 32.8 ± 0.6 kcal/mol, ΔE 0.2 ± 0.6 kcal/mol
- S=CC1(S)CCCN1: barrier 44.1 ± 2.1 kcal/mol, ΔE -20.2 ± 0.6 kcal/mol
- CCC/N=C(\S)C=S: barrier 46.0 ± 0.6 kcal/mol, ΔE -16.5 ± 0.6 kcal/mol
- CCC=N.SC#CS: barrier 50.8 ± 0.6 kcal/mol, ΔE 28.1 ± 0.6 kcal/mol

Reactions of COC1=CCCC1[Si](C)(C)C
- C=C/C(=C\C[Si](C)(C)C)OC: barrier 73.7 ± 2.2 kcal/mol, ΔE 15.2 ± 0.8 kcal/mol
- CO[C@H]1[C@H]2CC[C@@]12[Si](C)(C)C: barrier 80.0 ± 2.1 kcal/mol, ΔE 31.2 ± 0.8 kcal/mol
- C=[Si](C)C.COC1=CCCC1: barrier 96.4 ± 0.8 kcal/mol, ΔE 53.3 ± 0.8 kcal/mol
- C=O.C[Si](C)(C)C1C=CCC1: barrier 108.2 ± 0.8 kcal/mol, ΔE 16.4 ± 0.8 kcal/mol

Reactions of BC(N=C)C(=O)O
- BO.C=NC=C=O: barrier 16.1 ± 0.5 kcal/mol, ΔE 1.2 ± 0.5 kcal/mol
- BC(N=C)=C(O)O: barrier 42.6 ± 0.5 kcal/mol, ΔE 4.9 ± 0.5 kcal/mol
- BC1=NCOC1O: barrier 65.8 ± 0.5 kcal/mol, ΔE 6.5 ± 0.5 kcal/mol

Reactions of C#CC#CC(Cl)[SiH2]O
- C=C=C=C1[C@H](Cl)[Si@@H]1O: barrier 62.7 ± 0.6 kcal/mol, ΔE 11.1 ± 0.6 kcal/mol
- C=C=C=C1[C@H](Cl)[Si@H]1O: barrier 64.1 ± 0.6 kcal/mol, ΔE 11.9 ± 0.6 kcal/mol
- ClC1C=C=C=CO[SiH2]1: barrier 94.4 ± 0.6 kcal/mol, ΔE 6.0 ± 0.6 kcal/mol

Reactions of C[SiH]1CCC=C(S)C1
- C[SiH]1CCCC(=S)C1: barrier 55.0 ± 0.6 kcal/mol, ΔE -6.7 ± 0.6 kcal/mol
- C[Si@H]1C[C@]2(S)CC[C@H]12: barrier 75.1 ± 2.1 kcal/mol, ΔE 25.1 ± 0.6 kcal/mol
- C=C(S)/C=C\C[SiH2]C: barrier 75.8 ± 0.6 kcal/mol, ΔE 25.3 ± 0.6 kcal/mol
- C[SiH](C)CCC=C=S: barrier 79.5 ± 0.6 kcal/mol, ΔE 18.2 ± 0.6 kcal/mol
- C=[SiH]CC/C=C(\C)S: barrier 93.0 ± 0.6 kcal/mol, ΔE 48.3 ± 0.6 kcal/mol

Reactions of O=CC1CCC=C1B(O)O
- OB(O)[C@]12C=CC[C@H]1[C@H]2O: barrier 42.9 ± 0.7 kcal/mol, ΔE 17.0 ± 0.7 kcal/mol
- C=O.OB(O)C1=CCC=C1: barrier 60.8 ± 0.7 kcal/mol, ΔE 29.8 ± 0.7 kcal/mol
- O/C=C1/CCC=C1B(O)O: barrier 72.5 ± 0.7 kcal/mol, ΔE 2.4 ± 0.7 kcal/mol
- C=C/C(B(O)O)=C(\C)C=O: barrier 85.3 ± 0.7 kcal/mol, ΔE 14.1 ± 0.7 kcal/mol
- O=COB(O)C1=CCCC1: barrier 94.0 ± 0.7 kcal/mol, ΔE -4.1 ± 0.7 kcal/mol

Reactions of CS(=O)(=O)C1CCC=C1F
- CS(=O)(O)=C1CCC=C1F: barrier 61.9 ± 0.7 kcal/mol, ΔE 47.6 ± 0.7 kcal/mol
- C=S(=O)(O)C1CCC=C1F: barrier 63.5 ± 0.7 kcal/mol, ΔE 46.7 ± 0.7 kcal/mol
- CS(=O)O.FC1=CCC=C1: barrier 64.9 ± 0.7 kcal/mol, ΔE 26.3 ± 0.7 kcal/mol
- CS1(=O)=CCCC=C(F)O1: barrier 89.9 ± 0.7 kcal/mol, ΔE 55.0 ± 0.7 kcal/mol